Isomers by computed energy, kcal/mol (gas phase, no zero-point energy; best shapes found; from a machine-learned potential, ±0.7 kcal/mol)

| isomer | energy |
|---|---|
| O=C1CCC(c2ccco2)=N1 | 0 |
| C/C=C(\N=C=O)c1ccco1 | 8 |
| C=CC(N=C=O)c1ccco1 | 18 |

| isomer | energy |
|---|---|
| C#CC(C(C)=O)C(=O)CS | 0 |
| C#C[C@@H](C(C)=O)[C@]1(O)CS1 | 5 |
| C#CC(C(C)=O)/C(O)=[S+]/[CH2-] | 46 |

| isomer | energy |
|---|---|
| NC(Cl)(OC=O)C(=O)C#CP | 0 |
| NC(Cl)(OC=O)C(=O)C1=[PH]=C1 | 3 |
| NC(Cl)(OC=O)C(O)=C=C=P | 10 |
| O=C(C#CP)[C@@]1(Cl)N[C@H](O)O1 | 21 |

| isomer | energy |
|---|---|
| CCC(F)N=C=O | 0 |
| CC(C=N)C(=O)F | 5 |
| C[C@@H]1C(=O)N[C@H]1F | 6 |
| CCC(=O)/N=C\F | 10 |
| C[C@@H]1C(O)=N[C@H]1F | 23 |

| isomer | energy |
|---|---|
| C=C[C@@H]1C[C@](C)(N)N=C[C@H]1C | 0 |
| C=C[C@H](CC(C)=N)[C@H](C)C=N | 15 |
| C=CC(C=C)CC(C)(N)N=C | 29 |
| C=C[C@@H]1[CH-][C@](C)([NH3+])N=C[C@H]1C | 70 |

| isomer | energy |
|---|---|
| O=C1CCC(c2ccncc2)=N1 | 0 |
| C/C=C(\N=C=O)c1ccncc1 | 8 |
| C=CC(N=C=O)c1ccncc1 | 17 |

| isomer | energy |
|---|---|
| CC(=O)NC1=NC(=O)CC1 | 0 |
| C=CC(N=C=O)NC(C)=O | 22 |
| C=CC(N=C=O)/N=C(\C)O | 34 |
| C=C1NC(N=C=O)CCO1 | 36 |
| C=CC1NC(=C)OC(=O)N1 | 37 |
| C=C/C=N/C(=O)OC(C)=N | 41 |

| isomer | energy |
|---|---|
| CC(=O)N=N | 0 |
| C1=NNCO1 | 0 |
| N#[N+][CH-]CO | 12 |
| N=NC1CO1 | 29 |

| isomer | energy |
|---|---|
| CC1=CC(C(=N)Cl)CC1 | 0 |
| CCC1(C)C=CC(Cl)=N1 | 2 |
| C/C=C(C)/C=C\C(=N)Cl | 19 |
| C=C(/C=C\C(=N)Cl)CC | 21 |
| CCC(C)=C=CC(=N)Cl | 26 |
| CCC(C)=C=C=C(N)Cl | 44 |

| isomer | energy |
|---|---|
| NC1=NC(=O)CC1 | 0 |
| C=C/C=N\C(N)=O | 21 |
| C=CC(N)N=C=O | 27 |
| N#COC/C=C/N | 47 |
| N[C@@H]1[C@@H]2CC(=O)N12 | 55 |